Calculated reactions (gas phase, no zero-point energy; relative to separate molecules; closed-shell steps only)

CC1(F)OCOC1=N

| product | barrier (kcal/mol) | kind |
|---|---|---|
| C=C1OCOC1=N.F | 54 ± 1 | loss of hydrogen fluoride |
| CC(F)(C#N)OCO | 71 ± 1 |  |
| C=C(F)C(=N)OCO | 78 ± 1 |  |
| CC(F)OCOC#N | 106 ± 1 |  |

C[Si@H]1C2=N[C@H]21.FOC1COC1

| product | barrier (kcal/mol) | kind |
|---|---|---|
| C[Si@@H]1C=N[C@]1(F)OC1COC1 | 9 ± 1 |  |

C=CC(F)N=O.N=CC1(O)CC1

| product | barrier (kcal/mol) | kind |
|---|---|---|
| C=C/C(F)=N/OC(N)C1(O)CC1 | 21 ± 1 | addition |

C[C@H]1C[C@@H](F)S1.NC1(O)CNN1

| product | barrier (kcal/mol) | kind |
|---|---|---|
| CC(CC(F)[S-])[NH+]1NCC1(N)O | 46 ± 1 |  |

NC(=C=O)CO.NSC1=NC1

| product | barrier (kcal/mol) | kind |
|---|---|---|
| NSC1=[N+](/C([O-])=C(\N)CO)C1 | 10 ± 1 | addition |
| NSC1(OCC(N)=C=O)CN1 | 47 ± 1 | addition |

C=C(O)CC(=C=C=S)CC

| product | barrier (kcal/mol) | kind |
|---|---|---|
| CCC1(C=C=S)CC(=O)C1 | 31 ± 1 |  |
| C/C=C(/C=C=S)CC(C)=O | 52 ± 1 |  |
| C/C=C(/C#C[S-])CC(C)=[OH+] | 54 ± 1 | [1,5] hydrogen shift |
| C=C(O)/C=C(/C=C=S)CC | 60 ± 1 | [1,3] hydrogen shift |
| CC[C@@]12C#CS[C@@](O)(C1)C2 | 74 ± 1 |  |
| C=C1CC(CC)=C(C=S)O1 | 74 ± 1 |  |

C=C(OC(C)CO)SC

| product | barrier (kcal/mol) | kind |
|---|---|---|
| C=CCO.CSC(C)=O | 42 ± 1 |  |
| C/C=C\O.CSC(C)=O | 42 ± 1 |  |
| CS[C@]1(C)OC[C@H](C)O1 | 43 ± 1 |  |
| CCC(=S)OC(C)CO | 76 ± 2 | [1,3] shift of a group |
| CS[C@H]1COC[C@H](C)O1 | 78 ± 1 |  |
| C#CSC.CC(O)CO | 80 ± 1 |  |
| C=C(OCC)SC.C=O | 97 ± 1 | loss of formaldehyde |

C1=C2CP12.C1NSNCS1

| product | barrier (kcal/mol) | kind |
|---|---|---|
| C1NS[NH+](C2[C-]3CP32)CS1 | 21 ± 1 | addition |
| [S-]NCSC/[NH+]=C1\C=PC1 | 31 ± 2 |  |